Isomers by computed energy, eV (electronic energies, gas phase; best shapes found; from a machine-learned potential, ±0.02 eV)

C=NNC(C#N)SC  0.00
C=N/N=C/C(=N)SC  0.00
C=NNC1N=C1SC  1.19
CSC1(CN=N)C=N1  1.56